Calculated barriers (gas phase, no zero-point energy; closed-shell steps only; ±0.6 kcal/mol)

Reactions of C=[N+]([O-])O[B-](O)(O)C#N

| product | barrier (kcal/mol) |
|---|---|
| C=[N+]([O-])[B-](O)(O)OC#N | 51 |

---

Reactions of C[C@H](N)[N+]1([BH2-]OC2=N[C@H]2O)CC1

| product | barrier (kcal/mol) |
|---|---|
| CCN(BOC1=N[C@H]1O)[C@H](C)N | 64 |

---

Reactions of OC#CO/C=C/S

| product | barrier (kcal/mol) |
|---|---|
| OC1=[C-][O+]=CC1S | 35 |
| O/C=C1\OC1C=S | 46 |
| OC#COCC=S | 59 |

---

Reactions of N=CSC(=O)C#CN

| product | barrier (kcal/mol) |
|---|---|
| NC(=C=C=O)NC=S | 28 |
| N=C=S.NC=C=C=O | 40 |
| N=C=C=C(O)SC=N | 49 |
| N=C=CC(=O)SC=N | 76 |